Loss of water, calculated (gas phase, no zero-point energy; products apart; closed-shell steps only; machine-learned potential)

barrier, reaction energy in kJ/mol
BNC(=C)C(C)O | BNC(=C)C=C.O | 298 ± 2 | 55 ± 2
C=C(SC)C(O)O | C=C(C=O)SC.O | 194 ± 2 | 27 ± 2
CN[C@@H](C)[C@H](O)[C@H](N)C=S | CNC(C)/C=C(\N)C=S.O | 248 ± 3 | -5 ± 3
OCC(CF)NPO | C=C(CF)NPO.O | 292 ± 2 | 40 ± 2
CC(=O)[C@H]1CC[C@H](CO)CC1 | C=C1CCC(C(C)=O)CC1.O | 305 ± 2 | 42 ± 2
C=C(C)[Si](C)(C)O | C=C(C)[Si](=C)C.O | 323 ± 2 | 324 ± 2
CC(C)C(O)(O)C(C)N | CC(C)C(=O)C(C)N.O | 189 ± 3 | 36 ± 3
CC(O)(O)C(C)(O)CNS | CC(=O)C(C)(O)CNS.O | 180 ± 3 | 24 ± 3
CC(S)OC(O)(O)SN | CC(S)OC(=O)SN.O | 173 ± 3 | -23 ± 3
C=C(O)/C=C\CO | C=C=CC(=C)O.O | 322 ± 1 | 88 ± 1
CC(/C=C(\N)O)CC=O | CC(C=C=N)CC=O.O | 275 ± 3 | 100 ± 3
CNC1=C(F)CC1O | CNC1=C(F)C=C1.O | 361 ± 2 | 220 ± 2
CCC[C@@]1(C)C[C@]1(N)O | CCCC1(C)CC1=N.O | 269 ± 3 | 96 ± 3
C[C@@H](O)[C@@H](C=N)CS | C/C=C(\C=N)CS.O | 266 ± 2 | 43 ± 2